Ring closure (ring of 5), calculated barrier and reaction energy (electronic energies, gas phase; closed-shell steps only; machine-learned potential)

barrier, reaction energy in kcal/mol
C/C=C(/Br)C#CC#CN=O → CC1C(Br)=C=C=C1C#[N+][O-]: 63.6 ± 2.1, 30.3 ± 0.8
C=C=C(F)NC(C)=C=N → C=C1C(=N)[C-](C)[NH+]=C1F: 10.6 ± 0.7, -26.1 ± 2.1
C=CN=C=C(C)O → CC1(O)[C]N=CC1: 44.8 ± 0.5, 31.1 ± 2.1
C#CN(C)C#CS → C[N+]1=C=C(S)C=[C-]1: 55.9 ± 0.5, 20.4 ± 2.1